Calculated reactions and barriers (electronic energies, gas phase; products apart)

CO[C@@H]1[C@@H:1]2C=N[N:2]12 → COC1[CH:1]=CN=[N:2]1 (ring opening): broken C1–N2; activation energy 100 ± 9 kJ/mol; ΔE = -167 ± 2 kJ/mol

CO[C@H]1[C@H:1]2C=N[N:2]12 → COC1[C:1]2=C[N-][NH+:2]12 ([1,2] hydrogen shift): broken C1–H3; formed N2–H3; activation energy 208 ± 2 kJ/mol; ΔE = 157 ± 2 kJ/mol

CO[C@@H:1]1[C@@H]2C=N[N:2]21 → CO[C:1]C1C=N[NH:2]1 (rearrangement): broken C1–N2, C1–H3; formed N2–H3; activation energy 220 ± 2 kJ/mol; ΔE = 99 ± 2 kJ/mol

CO[C@@H:1]1[C@@H:2]2[CH:3]=N[N:4]12 → CO/[CH:1]=[C:2]1\[CH2:3]N=[N:4]1 (rearrangement): broken C1–N4, C2–H5; formed C3–H5; activation energy 224 ± 2 kJ/mol; ΔE = -73 ± 2 kJ/mol

CO[C@H]1[C@H:1]2[CH:2]=[N:3][N:4]12 → COC1[CH:1]=[N:4]1.[CH:2]#[N:3] (retro-[2+2] cycloaddition): broken C1–C2, N3–N4; activation energy 301 ± 9 kJ/mol; ΔE = -72 ± 2 kJ/mol

---

O=C1C[O:4]/[C:3]1=[N:2]\[N:1]=O → O=C(C[O:4][N:1]=O)[C:3]#[N:2] (rearrangement): broken N1–N2, C3–O4; formed N1–O4; activation energy 135 ± 2 kJ/mol; ΔE = -60 ± 2 kJ/mol

O=N/N=C1/C(=O)[CH2:2][O:1]1 → O=[N+]=NC(C([O-])=[CH2:2])=[O:1] (ring opening): broken O1–C2; activation energy 185 ± 9 kJ/mol; ΔE = 79 ± 9 kJ/mol

---

O=C=C(C=[OH+:2])[S-:1] → O=C=C(C=[O:2])[SH:1] ([1,4] hydrogen shift): broken O2–H3; formed S1–H3; activation energy 12 ± 2 kJ/mol; ΔE = -49 ± 2 kJ/mol